Easiest reactions found, calculated (gas phase, electronic energies; products apart; from a machine-learned potential, ±3 kJ/mol)

product, barrier, reaction energy (kJ/mol)

CC(=C=O)N1COC(N)O1
CC1=NCOC1=O.NC=O	63	-310
CC1=NCOC(N)OC1=O	102	-251
CC(=C=O)N(O)COC=N	193	+17

---

C=C(N)N(/C=C/C)C(C)C
C=C([NH-])/[N+](=C\CC)C(C)C	180	+127

---

CC(=O)C1(N)CCNC1
C=NCC/C(N)=C(/C)O	180	+80
C[C@]1(O)N[C@]12CCNC2	263	+83
CC(=O)C1=CCNC1.N	272	+54
CC(=O)C1=CNCC1.N	285	+20
C[C@]1(O)N2CC[C@]1(N)C2	375	+98

---

C=C1C=C(N)C(Cl)C1
C=C1C=CC(N)=C1.Cl	189	+71
NC1=CCC(CCl)=C1	215	+15
CC1=CC(N)=C(Cl)C1	307	+3
C=C1CC(=N)C(Cl)C1	322	+30
N/C(C=C1CC1)=C\Cl	329	+154
CC1=CC(=N)C(Cl)C1	363	-7
C=C=C/C(N)=C(\C)Cl	466	+130